Easiest reactions found, calculated (electronic energies, gas phase; products apart; closed-shell steps only)

Reactant: CC(P)(S)C#CCF
Product: CC(=P)C#CCF.S
Barrier: 58.2 ± 2.1 kcal/mol
Reaction energy: +13.4 ± 0.6 kcal/mol

Reactant: CC(P)(S)C#CCF
Product: CC(P)=C=C(S)CF
Barrier: 58.9 ± 2.1 kcal/mol
Reaction energy: -6.5 ± 0.6 kcal/mol

Reactant: CC(P)(S)C#CCF
Product: CC1(P)S/C1=C/CF
Barrier: 60.9 ± 0.6 kcal/mol
Reaction energy: -14.0 ± 0.6 kcal/mol

Reactant: CC(P)(S)C#CCF
Product: C=C=C(F)C(C)(P)S
Barrier: 63.4 ± 0.6 kcal/mol
Reaction energy: -1.2 ± 0.6 kcal/mol

Reactant: CC(P)(S)C#CCF
Product: CC(P)=C=C=CF.S
Barrier: 66.2 ± 0.8 kcal/mol
Reaction energy: +24.3 ± 0.6 kcal/mol

Reactant: CC(P)(S)C#CCF
Product: CC(=S)C#CCF.P
Barrier: 68.9 ± 0.6 kcal/mol
Reaction energy: +17.9 ± 0.6 kcal/mol

Reactant: C/N=C1\NCC1(Cl)C(N)N
Product: C/N=C1\NCC1(Cl)C=N.N
Barrier: 56.8 ± 0.7 kcal/mol
Reaction energy: +17.8 ± 0.7 kcal/mol

Reactant: C/N=C1\NCC1(Cl)C(N)N
Product: C/N=C1\NCC1=C(N)N.Cl
Barrier: 63.3 ± 0.7 kcal/mol
Reaction energy: +8.1 ± 0.7 kcal/mol

Reactant: C/N=C1\NCC1(Cl)C(N)N
Product: C=N.CN=C=C(Cl)C(N)N
Barrier: 74.9 ± 0.7 kcal/mol
Reaction energy: +41.7 ± 0.7 kcal/mol

Reactant: C[SiH](C)SC(Br)CN
Product: C[SiH](C)Br.NCC=S
Barrier: 40.7 ± 0.6 kcal/mol
Reaction energy: +9.9 ± 0.6 kcal/mol

Reactant: C[SiH](C)SC(Br)CN
Product: Br.C[SiH](C)S/C=C/N
Barrier: 44.0 ± 0.6 kcal/mol
Reaction energy: +15.4 ± 0.6 kcal/mol

Reactant: C[SiH](C)SC(Br)CN
Product: C[SiH](C)S[C-](Br)C[NH3+]
Barrier: 61.4 ± 0.6 kcal/mol
Reaction energy: +54.2 ± 0.6 kcal/mol

Reactant: C[SiH](C)SC(Br)CN
Product: C[SiH2]C.NCC(=S)Br
Barrier: 67.9 ± 0.6 kcal/mol
Reaction energy: +43.8 ± 0.6 kcal/mol

Reactant: C[SiH](C)SC(Br)CN
Product: C=N.C[SiH](C)SCBr
Barrier: 103.2 ± 0.6 kcal/mol
Reaction energy: +25.1 ± 0.6 kcal/mol